[1,5] hydrogen shift: 5 computed examples (gas phase, electronic energies; closed-shell steps only; machine-learned potential, ±3 kJ/mol)

reaction energy, barrier in kJ/mol
CN=C=C(N)C(=O)C1CC1 | C=N/[C-]=C(\[NH3+])C(=O)C1CC1 | +161 | 249
C=C(C)/C(=N\C(C)N)OC | COC(/N=C(\C)N)=C(C)C | -17 | 155
CC1(F)SCC=CC1=O | CC1(F)SC=CC=C1O | +19 | 316
OC#CC1=C=COC(O)C1 | O=C=C=C1C=COC(O)C1 | -263 | 138
C[C@H]1C(=N)C=C[C@H]1O | CC1C(N)=CC=C1O | +6 | 343